Computed reactions, easiest found (gas phase, electronic energies; reactants and products apart; closed-shell steps only; machine-learned potential)

reaction, barrier, reaction energy (kcal/mol)
CC1=CC[C@H](P)[C@]1(N)N=S >> CC(=C/CC=P)/C(N)=N/S  19.7 ± 2.1  -7.4 ± 2.1
CC1=CC[C@H](P)[C@]1(N)N=S >> CC1=CCC(P)C(N)=[N+]1[S-]  23.4 ± 2.1  -27.7 ± 2.1
CC1=CC[C@H](P)[C@]1(N)N=S >> CC12C3CC(P)C1(N)[N+]32[S-]  26.1 ± 2.1  17.2 ± 2.1
CC1=CC[C@H](P)[C@]1(N)N=S >> CC1=C(N)C(P)C=C1.N=S  47.1 ± 2.1  20.1 ± 2.1
C[C@H]1C(=O)O[C@@H]1CCl >> CC=C=O.O=CCCl  57.5 ± 0.6  35.0 ± 0.6
C/C(N)=C/OP.COC1SSS1 >> CC(=[NH2+])C(OP)S[S-].COC=S  14.4 ± 0.9  -8.4 ± 0.8
C=CC/C=[NH+]/[BH2-]C >> C=CCCNBC  25.9 ± 0.5  -32.4 ± 0.5
C=CC/C=[NH+]/[BH2-]C >> BNC(C)CC=C  42.1 ± 0.5  -25.0 ± 0.5
C=CC/C=[NH+]/[BH2-]C >> C=CCC=NBC.[H][H]  47.2 ± 0.5  8.7 ± 0.5
C=CC/C=[NH+]/[BH2-]C >> B/N=C\CC=C.C  52.2 ± 0.5  1.1 ± 0.5
C=CC/C=[NH+]/[BH2-]C >> C#[N+][BH2-]C.C=CC  53.0 ± 0.5  25.0 ± 0.5
C=CC/C=[NH+]/[BH2-]C >> C=CCC1[NH2+][BH-]1C  63.3 ± 0.6  -6.2 ± 0.5